Lowest calculated barriers found (gas phase, no zero-point energy; reactants and products apart; from a machine-learned potential)

Start: C=C(C)SC(C)(N)F
1. CC(=N)F.CC(C)=S; activation energy 36 ± 1 kcal/mol, ΔE = 8 ± 1 kcal/mol
2. C=C(C)SC(C)=N.F; activation energy 39 ± 1 kcal/mol, ΔE = 11 ± 1 kcal/mol  (loss of hydrogen fluoride)
3. C=C(C)S.CC(=N)F; activation energy 49 ± 1 kcal/mol, ΔE = 13 ± 1 kcal/mol
4. C=C(N)F.CC(C)=S; activation energy 50 ± 1 kcal/mol, ΔE = 20 ± 1 kcal/mol
5. C=C(C)F.CC(N)=S; activation energy 63 ± 1 kcal/mol, ΔE = 8 ± 1 kcal/mol
6. C.C=C(C)SC(=N)F; activation energy 92 ± 2 kcal/mol, ΔE = 15 ± 1 kcal/mol  (loss of methane)

* * *

Start: C[N+](C)=CC(CN)OC(F)(F)F
1. CN(C)CC(C=[NH2+])OC(F)(F)F; activation energy 42 ± 1 kcal/mol, ΔE = 16 ± 1 kcal/mol  ([1,3] hydrogen shift)
2. CN(C)C(C=[NH2+])COC(F)(F)F; activation energy 75 ± 1 kcal/mol, ΔE = 7 ± 1 kcal/mol

* * *

Start: C/C(=C(O)/C(Cl)=N/F)C(O)F
1. C/C(C=O)=C(O)/C(Cl)=N/F.F; activation energy 41 ± 1 kcal/mol, ΔE = 7 ± 1 kcal/mol  (loss of hydrogen fluoride)

* * *

Start: CC/N=C/BN.COC(=N)Cl
1. C/C=N\[C@@H](BN)[C@@](N)(Cl)OC; activation energy 41 ± 1 kcal/mol, ΔE = -14 ± 1 kcal/mol  (addition)
2. C/C=N/[C@@H](BN)[C@](N)(Cl)OC; activation energy 45 ± 1 kcal/mol, ΔE = -16 ± 1 kcal/mol  (addition)
3. C/C=N/[C@@H](BN)N[C@@H](Cl)OC; activation energy 49 ± 1 kcal/mol, ΔE = -8 ± 1 kcal/mol  (addition)
4. C/C=N/[C@@H](BN)N[C@H](Cl)OC; activation energy 55 ± 1 kcal/mol, ΔE = -6 ± 1 kcal/mol  (addition)
5. C=NCC.CO/C(Cl)=N/BN; activation energy 55 ± 1 kcal/mol, ΔE = -13 ± 1 kcal/mol
6. CC/N=C/BNC(N)(Cl)OC; activation energy 61 ± 1 kcal/mol, ΔE = -7 ± 1 kcal/mol  (addition)
7. C.CC/N=C/B(N)OC(=N)Cl; activation energy 66 ± 1 kcal/mol, ΔE = -40 ± 1 kcal/mol